Isomers, calculated energies in kcal/mol (gas phase, electronic energies; best shapes found)

CNC(=S)C=N  0.0
CNC(=N)C=S  8.8 ± 0.5
CN[C@@]12N[C@@H]1S2  58.2 ± 0.5

C#CCC1CCOCC1=O  0.0
C#C/C=C/CCOCC=O  23.4 ± 0.4
C1=CO[C@@H]2COCC[C@H]2C=1  24.8 ± 0.4

CPC(CCO)/N=C/N  0.0
CPC(CC=O)NCN  7.5 ± 0.7
CPC1CCON1CN  36.5 ± 0.6

CCN/N=C(\Cl)OC  0.0
C/C=N/NC(Cl)OC  1.6 ± 0.6
CC/N=N/C(Cl)OC  6.6 ± 0.6
C/C=[NH+]\[N-]C(Cl)OC  15.2 ± 0.6

CC1(O)COC(=S)C1  0.0
C=C(C)COC(O)=S  6.6 ± 0.6
CC1(CO)COC1=S  16.6 ± 0.6
C[C@]12CO[C@@]1(S)OC2  38.3 ± 0.6

CO/N=C1/CCC(=O)/C1=N\S  0.0
CO/N=C1/CCC(O)=C1N=S  11.3 ± 2.1
CONC1=C(N=S)C(O)=CC1  14.2 ± 2.1

C=NC(F)(F)C(C)C  0.0
C=C(C)C(F)(F)NC  2.6 ± 0.6
CC1CN(C)C1(F)F  7.1 ± 0.6

O=C1C=NCCC1=S  0.0
N#CC1(O)CCC1=S  8.7 ± 0.6
OC1=C=NCCC1=S  34.0 ± 0.6
OC1=C=[NH+]CC=C1[S-]  44.6 ± 2.1
[O-]C1=C=NCCC1=[SH+]  46.7 ± 2.1

C=CCSN(C)C=O  0.0
CN1SCC=CC1O  4.4 ± 0.6
CNSC/C=C\C=O  11.2 ± 0.6
CNC(O)/C=C\C=S  11.6 ± 0.6
CN1SCC[C@@H]2O[C@@H]21  15.3 ± 0.6
C=NSCC/C=C/O  15.6 ± 0.6

CC(C)(Br)C=N  0.0
CC(C=N)CBr  2.9 ± 0.4
CC1(C)NC1Br  16.6 ± 0.4